Computed reactions, easiest found (gas phase, no zero-point energy)

# OB1CCC(O)N1S

| product | barrier (kcal/mol) | reaction energy (kcal/mol) |
|---|---|---|
| OB(O)CC/C=N/S | 42.9 ± 0.6 | -0.8 ± 0.6 |
| OB1CCC(O)[NH+]1[S-] | 47.8 ± 0.6 | 25.2 ± 0.6 |
| O=CCCB(O)NS | 61.2 ± 0.6 | 5.9 ± 0.6 |
| O[BH-]1CCC(O)=[N+]1S | 65.4 ± 0.6 | 28.7 ± 0.6 |
| CCC(O)N(S)B=O | 69.2 ± 0.6 | 20.2 ± 0.6 |
| OBCCC(O)N=S | 79.7 ± 0.6 | 61.5 ± 2.1 |
| CCB(O)N(S)C=O | 90.9 ± 0.6 | -1.8 ± 0.6 |